Calculated barriers (gas phase, no zero-point energy; relative to separate molecules; machine-learned potential, ±0.5 kcal/mol)

CC1=N[CH2:1][CH:2]1O>>C/C(N=[CH2:1])=[CH:2]\O
broken C1–C2
Ea = 29 kcal/mol

CC1=N[CH2:1][CH:2]1O>>C/C(N=[CH2:1])=[CH:2]/O
broken C1–C2
Ea = 45 kcal/mol

C[C:1]1=[N:2]CC1[OH:3]>>C[C@@:1]12[C@@H](C[NH:2]1)[O:3]2
broken O3–H4; formed C1–O3, N2–H4
Ea = 72 kcal/mol

OC1C[N:2]=C1[CH3:1]>>OC1C[NH:2]C1=[CH2:1]
broken C1–H3; formed N2–H3
Ea = 75 kcal/mol

CC1=N[CH2:1][CH:2]1[OH:3]>>C/C(=N/[CH3:1])[CH:2]=[O:3]
broken C1–C2, O3–H4; formed C1–H4
Ea = 78 kcal/mol

CC1CSO[BH:1]1.O([NH:3][OH:2])[OH:4]>>CC1CSO[BH-:1]1[O:2][NH2+:3]O[OH:4]
broken O2–H5, O4–H6; formed B1–O2, N3–H6, O4–H5
Ea = 37 kcal/mol

C[C@@H](S)[O:1][C@@H:2](O)[SH:3]>>CC(S)[OH:1].O[CH:2]=[S:3]
broken O1–C2, S3–H4; formed O1–H4
Ea = 37 kcal/mol

C[C@@H](S)O[C@@H:1]([OH:2])[SH:3]>>CC(S)O[CH:1]=[S:3].[OH2:2]
broken C1–O2, S3–H4; formed O2–H4
Ea = 39 kcal/mol

C[C@@H:1]([SH:2])[O:3][C@@H](O)S>>C[CH:1]=[S:2].OC(S)[OH:3]
broken C1–O3, S2–H4; formed O3–H4
Ea = 47 kcal/mol

C(/[OH:1])=[CH:2]/C1CC1.Cln1nc[cH:4][cH:3]1>>ClN1N=C[CH2:4][C@H:3]1[C@H:2](C=[O:1])C1CC1
broken O1–H5; formed C2–C3, H5–C4
Ea = 38 kcal/mol

Cln1nc[cH:4][cH:3]1.O/[CH:1]=C\[CH:2]1CC1>>O[C@@H:1](C=[C:2]1CC1)[C@@H:4]1C=NN(Cl)[CH2:3]1
broken C2–H5; formed C1–C4, H5–C3
Ea = 56 kcal/mol